Substituent effects on [R]C(N)CC(F)F, computed (electronic energies, gas phase; products apart; closed-shell steps only; lowest routes found)

R = methoxycarbonyl: COC(=O)C(N)CC(F)F → CC(F)F.COC(=O)C=N

| R | barrier (kcal/mol) | reaction energy (kcal/mol) |
|---|---|---|
| 4-methylphenyl | 83.7 ± 2.2 | +14.5 ± 0.9 |
| H | 87.2 ± 2.0 | +21.2 ± 0.4 |
| 4-chlorophenyl | 103.9 ± 0.9 | +14.0 ± 0.9 |
| 2-oxopropyl | 107.4 ± 0.7 | +19.1 ± 0.7 |
| methoxycarbonyl | 109.8 ± 0.7 | +20.6 ± 0.7 |